Lowest calculated barriers found (gas phase, no zero-point energy; products apart; ±0.9 kcal/mol)

From CC(=O)N(C(=O)O)c1ccncc1
→ C/C(O)=N\c1ccncc1.O=C=O: barrier 10.4 kcal/mol   ΔE 3.2 kcal/mol
→ CC(=O)Nc1ccncc1.O=C=O: barrier 49.1 kcal/mol   ΔE -7.1 kcal/mol
→ CC(=O)/N=C1\C=CN=CC1.O=C=O: barrier 51.3 kcal/mol   ΔE 27.0 kcal/mol